Calculated relative energies of isomers, kJ/mol (electronic energies, gas phase; best shapes found)

isomer,energy
CO/C(=C/ON)C(=N)F,0
CO[C@H](C(=N)F)[C@@H]1NO1,10 ± 3
CO/C(=C(/N)F)C1NO1,45 ± 3
COC1=C(F)NC1ON,98 ± 3

isomer,energy
NC(=O)O[SiH]1CCCC1,0
N=C(O)O[SiH]1CCCC1,81 ± 3
N[C@]1(O)O[Si@H]2CC[C@@H]1C2,98 ± 3

isomer,energy
CC/C(OC)=C(/C)C(C)(C)O,0
CC[C@H](OC)[C@@]1(C)OC1(C)C,10 ± 2
COC1(C(C)C(C)(C)O)CC1,27 ± 2

isomer,energy
C=NC(=N)CC(=C=NC)CN,0
C=NC(C=N)N(C)C#CCN,116 ± 3
C=NC1(N(C)C#CCN)CN1,151 ± 3

isomer,energy
C[C@H]1NCNC(=O)[C@H]1C,0
C=N[C@H](C)[C@H](C)C(N)=O,32 ± 3
C=N[C@H](C)[C@H](C)C(=N)O,88 ± 3
C[C@@H]1C(=N)ON(C)[C@@H]1C,196 ± 3

isomer,energy
O=C1CCC(c2ccc(F)cc2)N1,0
CCC(N=C=O)c1ccc(F)cc1,51 ± 4
N=C(CCC=O)c1ccc(F)cc1,112 ± 4

isomer,energy
CCC1CSC(=N)C1,0
C=CC(C)CC(N)=S,44 ± 2
C/C=C/CSC(C)=N,79 ± 2
C=C(N)SC/C=C/C,110 ± 2

isomer,energy
C=N/C(O)=C(\O)C#N,0
C=[NH+]/C([O-])=C(\O)C#N,70 ± 2
N#C/C(O)=C1/NCO1,81 ± 2

isomer,energy
CC(C)(C)/[O+]=C/C(N)=O,0
CC(C)(C)/[O+]=C/C(=N)O,40 ± 3
CC(C)(C)[O+]=C=C(N)O,115 ± 3

isomer,energy
CC(C)/N=C/C=N,0
CCC/N=C/C=N,11 ± 2
C=CC/N=C/CN,50 ± 2
CC1CN1/C=C\N,83 ± 2